Calculated reactions (gas phase, no zero-point energy; relative to the pair in contact; products in contact; closed-shell steps only; machine-learned potential)

reactant: CS(=O)(=O)CN=C=[N-:1].N#[C:3][CH3:2]
product: CS(=O)(=O)CN=C=[N:1][CH3:2].N#[C-:3]
bonds: broken C2–C3; formed N1–C2
barrier: 56.7 ± 0.8 kcal/mol
reaction energy: +39.6 ± 0.8 kcal/mol

reactant: COC/[CH:1]=C\N(C)C.[O-][N+]([O-])=[CH2:2]
product: COC[CH:1](C=[N+](C)C)[CH2:2]N([O-])[O-]
bonds: formed C1–C2
barrier: 28.5 ± 2.2 kcal/mol
reaction energy: +27.8 ± 2.2 kcal/mol

reactant: C=[N+]([O-])[O-:2].N#C[CH2:1]c1ccncc1
product: N#C[CH:1]=C1C=C[N-]C=C1.[CH2-][N+](=O)[OH:2]
bonds: broken C1–H3; formed H3–O2
barrier: 15.7 ± 0.9 kcal/mol
reaction energy: +12.9 ± 0.9 kcal/mol

reactant: C=[N+]([O-])[O-:3].N#[C:2][CH2:1]c1ccncc1
product: N#[C-:2].[CH2-][N+](=O)[O:3][CH2:1]c1ccncc1
bonds: broken C1–C2; formed C1–O3
barrier: 52.0 ± 0.9 kcal/mol
reaction energy: +32.0 ± 0.9 kcal/mol